Calculated reactions (gas phase, no zero-point energy; relative to separate molecules; ±0.8 kcal/mol)

CC1(C)N=C1O.OC1=CSBO1
→ CC1(C)NC1=O.O=C1CSBO1: activation energy 1 kcal/mol
→ CC1(C)N=C1O.O=C1CSBO1: activation energy 20 kcal/mol
→ CC1(C)N=C1OB1OC(O)=CS1.[H][H]: activation energy 43 kcal/mol
→ CC1(C)N=C1OC1=CSBO1.O: activation energy 53 kcal/mol